Addition, calculated (gas phase, no zero-point energy; relative to separate molecules; closed-shell steps only; from a machine-learned potential)

barrier, reaction energy in kcal/mol
C=NC(F)Cl.CC(N)=C=C=S → CC(=N)C#CSCNC(F)Cl: 4.8 ± 0.8, -12.0 ± 0.8
F[C@H]1N[C@H]1N=S.N=NC(F)CO → OC[C@H](F)/N=N\SN[C@@H]1N[C@@H]1F: 12.6 ± 2.2, -33.1 ± 2.2
BNC(=O)OC.CC(=S)/C=N\Cl → COC(=O)NBN(Cl)CC(C)=S: 17.0 ± 0.8, -50.7 ± 0.8
C=C(N)C(=C)F.CCOC1=CP1 → C=C(N)[C@](C)(F)[C@H]1P=C1OCC: 20.8 ± 0.8, -38.1 ± 0.8
C=C(Cl)N1C=C1.C=C(NO)OC → C=C(NOC1[CH-][NH+]1C(=C)Cl)OC: 23.8 ± 0.8, -12.5 ± 0.9
C=C(C)SCN.CC[BH-]1O[OH+]1 → CC[BH-]1O[O+]1C(C)(C)SCN: 25.2 ± 0.8, -21.5 ± 0.8
C/C=C(/[SiH3])S.N#CCCNN → CC(C(=N)CCNN)C([SiH3])=S: 26.9 ± 0.8, -1.8 ± 0.8
CS/N=C(\C)N.CSN=C=C=S → CS/N=C/C(=S)N(SC)C(C)=N: 29.4 ± 0.8, -40.2 ± 0.8
NOCC(O)O.OCC=S → NOC[C@H](O)O[C@@H](S)CO: 29.5 ± 0.7, -15.4 ± 0.7
F[C@H]1N[C@H]1N=S.N=NC(F)CO → N=N[C@@H](F)COSN[C@@H]1N[C@@H]1F: 31.2 ± 2.2, -27.4 ± 2.2
CNC1CN=N1.FCSN=S → CNC1C=NN1SNSCF: 32.6 ± 0.8, -28.1 ± 0.8
C=C(C)C=O.NC1(O)C=CO1 → C=C(C=O)C[C@H]1C[C@](N)(O)O1: 33.1 ± 0.8, -33.0 ± 0.8
C#CCC1C=C1.CN=C(C)C → C=NC(C)(C)C(=C)CC1C=C1: 35.6 ± 0.8, -30.5 ± 0.8
CC#C/C=C\O.CSCCN=O → CSCCNOC(C)=C=C=CO: 36.0 ± 0.9, -4.7 ± 0.8
C=NC(C)SC.CCC(=N)SN → C/C=C(\NCNC(C)SC)SN: 37.5 ± 0.9, -6.8 ± 0.8
C/C=C(/[SiH3])S.N#CCCNN → CC(/N=C/CCNN)C([SiH3])=S: 39.0 ± 0.8, 4.2 ± 0.8
C=C(F)C(C)N.CP1C(=O)C1S → C[C@H](N)[C@](C)(F)S[C@H]1C(=O)P1C: 39.7 ± 0.8, -24.1 ± 0.8
C=C(F)OC#N.CC1=C(Cl)C1Cl → C=C1[C@H](Cl)[C@@]1(Cl)C[C@H](F)OC#N: 40.7 ± 0.8, -33.7 ± 0.8
O=C1CNO1.O[C@H]1C[C@@]1(F)Br → O[C@]1(O[C@H]2C[C@@]2(F)Br)CNO1: 40.7 ± 0.8, -0.2 ± 0.8
C=C1CC2=C(C1)OO2.C=CC1=NOSC1=O → C=CC1=NOSC1(O)CC1=CC2=C(C1)OO2: 41.9 ± 1.1, -1.0 ± 1.1
C=C(F)OC#N.CC1=C(Cl)C1Cl → C=C(F)O/C=N/C1(Cl)C(C)=C1Cl: 43.0 ± 0.8, -26.1 ± 0.8
CCOC(C)=N.CS/C(S)=C/F → C=C(N[C@H](F)[C@@H](S)SC)OCC: 45.9 ± 0.9, -8.9 ± 0.8
C/C=N\C(F)=S.N=CCC(=N)F → C/C=N\C(F)SN/C=C/C(=N)F: 46.6 ± 0.8, -5.0 ± 0.8
OC(O)CCF.PC(Cl)=C=CCl → O[C@H](CCF)O[C@@H](Cl)/C=C(\P)Cl: 53.8 ± 0.8, -29.2 ± 0.8
C=CC(O)SC.CC(=S)SN → CSC(O)CCNSC(C)=S: 56.3 ± 0.8, -18.2 ± 0.8